Computed activation energies (electronic energies, gas phase; relative to separate molecules; closed-shell steps only; from a machine-learned potential)

reactant: NCC1(Cl)CCC1=O
product: C=N.OC1=C(Cl)CC1
barrier: 192 ± 2 kJ/mol

reactant: NCC1(Cl)CCC1=O
product: C=C(Cl)CN.C=C=O
barrier: 225 ± 2 kJ/mol

reactant: NCC1(Cl)CCC1=O
product: O=C1CCC(Cl)CN1
barrier: 225 ± 2 kJ/mol

reactant: NCC1(Cl)CCC1=O
product: Cl.NCC1=CCC1=O
barrier: 269 ± 2 kJ/mol

reactant: NCC1(Cl)CCC1=O
product: CCC1(Cl)CNC1=O
barrier: 309 ± 2 kJ/mol

reactant: NCC1(Cl)CCC1=O
product: NC[C@]1(Cl)C[C@@H]1C=O
barrier: 343 ± 2 kJ/mol

reactant: NCC1(Cl)CCC1=O
product: NCC1(Cl)CC=C1O
barrier: 347 ± 2 kJ/mol

reactant: NCC1(Cl)CCC1=O
product: O[C@]12CC[C@@]1(Cl)CN2
barrier: 368 ± 2 kJ/mol

reactant: N=N/C(Cl)=C/N.N[C@]12C[C@H]1N2O
product: N/N=C(/Cl)[C@@H](N)N[C@]12C[C@H]1N2O
barrier: 120 ± 4 kJ/mol

reactant: N=N/C(Cl)=C/N.N[C@]12C[C@H]1N2O
product: N/N=C(/Cl)[C@H](N)[C@@]12C[C@]1(N)N2O
barrier: 144 ± 4 kJ/mol

reactant: N=N/C(Cl)=C/N.N[C@]12C[C@H]1N2O
product: N[C@]1(N/N=C(/Cl)C=[NH2+])C[C@H]1[N-]O
barrier: 145 ± 9 kJ/mol

reactant: N=N/C(Cl)=C/N.N[C@]12C[C@H]1N2O
product: N/N=C(/Cl)[C@H](N)[C@@H]1[C@H]2N(O)[C@@]12N
barrier: 200 ± 4 kJ/mol

reactant: [BH3-]O/C(CS)=[O+]\C
product: BOC(CS)OC
barrier: 64 ± 2 kJ/mol

reactant: [BH3-]O/C(CS)=[O+]\C
product: BOC1(OC)CS1.[H][H]
barrier: 109 ± 2 kJ/mol

reactant: [BH3-]O/C(CS)=[O+]\C
product: COC1=C[SH+][BH2-]O1.[H][H]
barrier: 161 ± 2 kJ/mol

reactant: [BH3-]O/C(CS)=[O+]\C
product: CO.[BH3-]OC1=[S+]C1
barrier: 246 ± 2 kJ/mol

reactant: C[BH2-]C(C=[N+](C)C)COC
product: C[BH2-][N+](C)(C)/C=C/COC
barrier: 54 ± 3 kJ/mol

reactant: CNC#CC#CN=O
product: C/N=C\C#CC#[N+][O-]
barrier: 214 ± 2 kJ/mol

reactant: CNC#CC#CN=O
product: CN=C=C=CC#[N+][O-]
barrier: 240 ± 2 kJ/mol

reactant: N=C1OC1(O)P.O=CC=C=S
product: O/C=C\C(=S)/N=C1\OC1(O)P
barrier: 33 ± 3 kJ/mol

reactant: CN1CNC(F)N1
product: CN1CN=CN1.F
barrier: 117 ± 2 kJ/mol

reactant: CN1CNC(F)N1
product: CN1CNC=N1.F
barrier: 123 ± 2 kJ/mol

reactant: CN1CNC(F)N1
product: C=NC(F)NNC
barrier: 262 ± 2 kJ/mol

reactant: CN1CNC(F)N1
product: CN(N)C/N=C\F
barrier: 293 ± 2 kJ/mol

reactant: CN1CNC(F)N1
product: CN(CN)/N=C\F
barrier: 294 ± 2 kJ/mol

reactant: CN1CNC(F)N1
product: C=NCNC(N)F
barrier: 325 ± 2 kJ/mol

reactant: C#CC(O)(O)S.NC(=[NH2+])C([O-])=S
product: C#CC(O)(O)SC(N)(N)C(=O)S
barrier: 60 ± 4 kJ/mol

reactant: C#CC(O)(O)S.NC(=[NH2+])C([O-])=S
product: NC1(N)C(=S)OC=C1C(O)(O)S
barrier: 120 ± 4 kJ/mol

reactant: C/C(Br)=C(\S)CCF
product: C[C@]1(Br)S[C@H]1CCF
barrier: 216 ± 9 kJ/mol

reactant: C/C(Br)=C(\S)CCF
product: CC(Br)C(=S)CCF
barrier: 239 ± 2 kJ/mol

reactant: C/C(Br)=C(\S)CCF
product: CC(Br)=C=S.CCF
barrier: 337 ± 2 kJ/mol

reactant: C/N=C/C(=O)[C@](N)(Br)[C@@H](C)S
product: Br.C/N=C/C(=O)/C(N)=C(/C)S
barrier: 130 ± 3 kJ/mol

reactant: C/N=C/C(=O)[C@](N)(Br)[C@@H](C)S
product: C/N=C/[C@@]1(O)[C@@](C)(S)[C@@]1(N)Br
barrier: 308 ± 3 kJ/mol

reactant: CP[C@]1(C)C[C@@H]1F
product: CP/C(C)=C\CF
barrier: 265 ± 9 kJ/mol

reactant: CP[C@]1(C)C[C@@H]1F
product: C=C(CCF)PC
barrier: 272 ± 2 kJ/mol

reactant: CP[C@]1(C)C[C@@H]1F
product: CP/C(C)=C(/C)F
barrier: 277 ± 2 kJ/mol

reactant: CP[C@]1(C)C[C@@H]1F
product: CC1=CC1.CPF
barrier: 302 ± 2 kJ/mol

reactant: CP[C@]1(C)C[C@@H]1F
product: C[PH2]1C2C(F)C21C
barrier: 305 ± 2 kJ/mol

reactant: CP[C@]1(C)C[C@@H]1F
product: CPC1(C)C=C1.F
barrier: 338 ± 2 kJ/mol

reactant: C/N=C(/F)SCl.CSSC(C)=S
product: C=N[C@](F)(SCl)S[C@H](C)SSC
barrier: 123 ± 4 kJ/mol

reactant: C/N=C(/F)SCl.CSSC(C)=S
product: C=N[C@](F)(SCl)[C@@](C)(S)SSC
barrier: 155 ± 4 kJ/mol

reactant: C/N=C(/F)SCl.CSSC(C)=S
product: C=C(SSC)SN(C)C(F)SCl
barrier: 167 ± 4 kJ/mol